Calculated relative energies of isomers, kcal/mol (gas phase, electronic energies; best shapes found; from a machine-learned potential, ±0.6 kcal/mol)

isomer,energy
COCN(C)C(=O)Br,0.0
CN1COCC1(O)Br,9.1
COC/N=C(\Br)OC,21.9
CO[C@H]1N(C)[C@@]1(O)Br,39.3

---

isomer,energy
C#CC1=N[C@H](S)O[C@@H]1O,0.0
C#C/C(=N/C=S)C(O)O,10.0
C=C=C=NC(S)OC=O,10.6
C#C/C(C=O)=N/C(O)S,15.6
C#CC1=[NH+][C@H]([S-])O[C@@H]1O,21.7

---

isomer,energy
C[C@@H](S)C[C@H](C)S,0.0
CC[C@H](S)[C@@H](C)S,0.2
CCC(C)C(S)S,2.6

---

isomer,energy
C=CC([O-])(C=C)CC#N,0.0
C=CC(O)(C=C)[CH-]C#N,7.4
C=C=NC/C=C(/[O-])C=C,19.1
[CH-]=CC(O)(C=C)CC#N,23.2
C=[C-]C(O)(C=C)CC#N,26.8